Calculated reactions, lowest barriers found (electronic energies, gas phase; reactants and products apart)

# S=NC#CC1CN1
→ C=[NH+]C=C=C=N[S-]: barrier 28.9 ± 2.1 kcal/mol, energy change 0.2 ± 2.1 kcal/mol  (ring opening)
→ C1=C=NSCNC=1: barrier 36.6 ± 2.1 kcal/mol, energy change -24.5 ± 2.1 kcal/mol  ([1,5] shift of a group)
→ N#CC(=S)C1CN1: barrier 51.1 ± 2.1 kcal/mol, energy change -59.3 ± 2.1 kcal/mol  ([1,3] shift of a group)
→ SN=C=C=C1CN1: barrier 52.2 ± 2.1 kcal/mol, energy change -3.6 ± 2.1 kcal/mol  ([1,5] hydrogen shift)

* * *

# CC(C#N)C(C)(C)O
→ CC(C)=O.CC=C=N: barrier 52.7 ± 0.6 kcal/mol, energy change 38.5 ± 0.6 kcal/mol  (loss of acetone)
→ C=C(C)O.CC=C=N: barrier 70.5 ± 0.6 kcal/mol, energy change 49.6 ± 0.6 kcal/mol
→ C=C(C)C(C)C#N.O: barrier 72.1 ± 0.6 kcal/mol, energy change 17.0 ± 0.6 kcal/mol  (loss of water)
→ CC1C(=N)OC1(C)C: barrier 78.2 ± 0.6 kcal/mol, energy change 10.9 ± 0.6 kcal/mol
→ CC(C)=O.CCC#N: barrier 86.7 ± 0.6 kcal/mol, energy change 11.1 ± 0.6 kcal/mol  (loss of acetone)
→ C.CC(=O)C(C)C#N: barrier 87.9 ± 0.6 kcal/mol, energy change 10.9 ± 0.6 kcal/mol  (loss of methane)
→ C[C@H]1C(=N)C[C@@]1(C)O: barrier 105.0 ± 0.6 kcal/mol, energy change 22.9 ± 0.6 kcal/mol
→ CC(C)(C)C(O)C#N: barrier 107.6 ± 0.6 kcal/mol, energy change 5.6 ± 0.6 kcal/mol

* * *

# CNC(F)(S)C(C)C
→ CNC(=S)C(C)C.F: barrier 26.8 ± 0.6 kcal/mol, energy change -4.1 ± 0.6 kcal/mol  (loss of hydrogen fluoride)
→ C[NH2+]C(F)([S-])C(C)C: barrier 30.8 ± 0.6 kcal/mol, energy change 17.0 ± 0.6 kcal/mol  ([1,3] hydrogen shift)
→ C/N=C(\S)C(C)C.F: barrier 34.0 ± 0.6 kcal/mol, energy change 7.5 ± 0.6 kcal/mol  (loss of hydrogen fluoride)
→ C/N=C(\F)C(C)C.S: barrier 38.2 ± 0.6 kcal/mol, energy change 11.2 ± 0.6 kcal/mol  (loss of hydrogen sulfide)

* * *

# C#C/C(O)=N/C.CN1CSP1S
→ CN1CSC=C=C(O)N(C)P1S: barrier 39.5 ± 0.9 kcal/mol, energy change -25.1 ± 0.8 kcal/mol
→ CN1C(O)=C1CSP1SCN1C: barrier 53.4 ± 2.2 kcal/mol, energy change 24.6 ± 0.9 kcal/mol
→ CNC(O)=C=CC1SP(S)N1C: barrier 53.6 ± 0.9 kcal/mol, energy change -20.8 ± 0.8 kcal/mol  (addition)

* * *

# C[C@]12C[C@H]1N2N=C=O
→ C=C/C(C)=N/N=C=O: barrier 21.8 ± 0.6 kcal/mol, energy change -45.8 ± 0.6 kcal/mol
→ CC1=NC(N=C=O)C1: barrier 28.5 ± 0.6 kcal/mol, energy change -60.5 ± 0.6 kcal/mol
→ C=C1CC1/N=N/C=O: barrier 54.5 ± 0.6 kcal/mol, energy change -2.0 ± 0.6 kcal/mol

* * *

# CC1(Cl)BOC(=O)OC1
→ CC(BCl)C=O.O=C=O: barrier 30.5 ± 0.6 kcal/mol, energy change 0.3 ± 0.6 kcal/mol  (loss of carbon dioxide)
→ BOC(=O)O/C=C(\C)Cl: barrier 43.6 ± 0.6 kcal/mol, energy change 26.2 ± 0.6 kcal/mol
→ C=C1BOC(=O)OC1.Cl: barrier 44.0 ± 0.6 kcal/mol, energy change 17.7 ± 0.6 kcal/mol  (loss of hydrogen chloride)
→ BOC(=O)OCC(=C)Cl: barrier 46.4 ± 0.6 kcal/mol, energy change 25.9 ± 0.6 kcal/mol
→ CC(Cl)(B=O)COC=O: barrier 74.1 ± 0.6 kcal/mol, energy change -2.3 ± 0.6 kcal/mol
→ CC(Cl)(BOC=O)C=O: barrier 85.4 ± 0.6 kcal/mol, energy change 14.4 ± 0.7 kcal/mol
→ O=C1CC(Cl)(BO)CO1: barrier 90.6 ± 0.6 kcal/mol, energy change -7.2 ± 0.6 kcal/mol

* * *

# C=C(C)N(C=O)C(C)C
→ C/C(CC=O)=N\C(C)C: barrier 44.7 ± 0.7 kcal/mol, energy change 7.6 ± 0.6 kcal/mol  ([1,3] shift of a group)
→ C=CC.CC(C)=NC=O: barrier 57.8 ± 0.6 kcal/mol, energy change 23.3 ± 0.6 kcal/mol  (loss of propene)
→ C=C(C)/N=C/O.C=CC: barrier 59.0 ± 0.6 kcal/mol, energy change 29.6 ± 0.6 kcal/mol  (loss of propene)
→ C=C(C)/N=C\O.C=CC: barrier 67.4 ± 0.6 kcal/mol, energy change 30.8 ± 0.6 kcal/mol  (loss of propene)
→ C=C(C)N=C=O.CCC: barrier 80.5 ± 0.6 kcal/mol, energy change 7.1 ± 0.6 kcal/mol
→ C=C1COCN1C(C)C: barrier 99.0 ± 0.6 kcal/mol, energy change 17.9 ± 0.7 kcal/mol

* * *

# COC1CNO1.S=C1NCCS1
→ CO[C@H]1CN([C@]2(S)NCCS2)O1: barrier 26.2 ± 0.9 kcal/mol, energy change -1.1 ± 0.8 kcal/mol  (addition)